Computed barriers and reaction energies (electronic energies, gas phase; products apart; from a machine-learned potential)

CC[CH:1]1C=C[C:2]1=C=N>>CC/[CH:1]=C/C=[C:2]=C=N
broken C1–C2
Ea = 149 ± 2 kJ/mol   energy change -4 ± 2 kJ/mol

N=C=C1[CH:3]([CH2:2][CH3:1])C=[CH:4]1>>N=C=C1[CH:3]=C[CH2:4]1.[CH2:1]=[CH2:2]
broken C1–H5, C2–C3; formed C4–H5
Ea = 269 ± 3 kJ/mol   energy change 118 ± 2 kJ/mol

N=[C:3]=[C:2]1C=CC1C[CH3:1]>>N=[CH:3][C@:2]12C=C[C@H]1C[CH2:1]2
broken C1–H4; formed C1–C2, C3–H4
Ea = 279 ± 9 kJ/mol   energy change -9 ± 2 kJ/mol

CC[CH:1]1C=CC1=[C:2]=N>>CC[C:1]1=CC=C1[CH:2]=N
broken C1–H3; formed C2–H3
Ea = 315 ± 2 kJ/mol   energy change 97 ± 2 kJ/mol

C1=C[C:2](=[C:3]=[NH:4])C1C[CH3:1]>>C1=C[C@:2]23[C@@H]1C[CH2:1][C@H:3]2[NH:4]3
broken C1–H5; formed C1–C3, C2–N4, C3–H5
Ea = 329 ± 2 kJ/mol   energy change 90 ± 2 kJ/mol